Easiest reactions found, calculated (gas phase, electronic energies; products apart; closed-shell steps only; ±0.6 kcal/mol)

product, barrier, reaction energy (kcal/mol)

Reactions of CC(O)/N=C/C#CCN
CC(O)NC=C=C1CN1	59.8	21.2
C=C/N=C/C#CCN.O	73.4	14.8  (loss of water)
C.NCC#C/C=N/C=O	88.4	9.0  (loss of methane)
NCC=C=CN1CC1O	90.6	17.1
CC(O)/N=C/C=C1\CN1	93.1	2.8